Isomers by computed energy, kcal/mol (electronic energies, gas phase; best shapes found; ±0.5 kcal/mol)

| isomer | energy |
|---|---|
| C/N=C1/COC1=O | 0.0 |
| CNC1=COC1=O | 17.7 |
| C=NC1=C(O)OC1 | 28.1 |